Calculated relative energies of isomers, kcal/mol (gas phase, electronic energies; best shapes found; from a machine-learned potential)

C=CC(=O)[C@@H](C)[C@H](C)F  0.0
C=C/C(O)=C(/C)C(C)F  8.0 ± 0.6
C=C=C(O)[C@@H](C)[C@H](C)F  24.8 ± 0.6

---

[SiH3]n1nccn1  0.0
[SiH3]n1ccnn1  3.4 ± 0.4
[SiH3]C1C=NN=N1  35.6 ± 0.4
[SiH2]=[N+]1C=C[N-]N1  39.3 ± 0.4
C1=NN2[SiH2]N2C1  44.8 ± 0.4
[SiH2]=[N+]1[CH-]CN=N1  64.4 ± 0.5

---

CC(C)c1cn[nH]n1  0.0
CC(C)c1cnn[nH]1  4.0 ± 0.6
CC(C)C1C=NN=N1  28.1 ± 0.6
C[C@@H]1C[C@@]12C=NNN2  50.2 ± 0.6

---

CC1=CC(F)=NC1=O  0.0
COC1=NC(F)=C=C1  83.0 ± 2.1
COC1=C=CC(F)=N1  83.8 ± 2.1
COC1=NC(F)C#C1  108.2 ± 2.1